Calculated reaction energies (gas phase, electronic energies; reactants and products apart; closed-shell steps only)

NC1(N)CC1=O.O=C[SiH]1NN1
→ C=C(O[SiH](C=O)NN)C(=N)N: energy change -373 ± 3 kJ/mol

FC/C=C\c1cccc(-c2ccccc2)c1
→ FC[C@H]1C=C2C=C(c3ccccc3)C=C[C@H]21: energy change 172 ± 5 kJ/mol

CC1(CP)NC1=O
→ C=C(C)C(=N)OP: energy change -97 ± 2 kJ/mol
→ C/C(=C\P)C(=N)O: energy change -92 ± 2 kJ/mol
→ CC(=N)CP.[C-]#[O+]: energy change -69 ± 2 kJ/mol
→ C=C(CP)C(=N)O: energy change -78 ± 2 kJ/mol

NOCCNS
→ C=CNS.NO: energy change 55 ± 2 kJ/mol
→ N.O=CCNS: energy change -135 ± 2 kJ/mol

[SiH3]C(S)CS
→ C=CS.[SiH3]S: energy change 27 ± 1 kJ/mol
→ SCC1[SiH2]S1.[H][H]: energy change 67 ± 1 kJ/mol
→ S.[SiH3]C1CS1: energy change 71 ± 2 kJ/mol
→ C=C([SiH3])S.S: energy change 78 ± 2 kJ/mol
→ S.[SiH3]/C=C\S: energy change 81 ± 2 kJ/mol
→ S=CCS.[SiH4]: energy change 121 ± 1 kJ/mol
→ CS.[SiH3]C=S: energy change 112 ± 2 kJ/mol
→ C=S.[SiH3]CS: energy change 114 ± 2 kJ/mol

N/C=C\CC1(SC[SiH3])CC1
→ C=CC=N.[SiH3]CSC1CC1: energy change 100 ± 3 kJ/mol
→ CC/C(=C/C=C\N)SC[SiH3]: energy change -44 ± 3 kJ/mol
→ C[SiH2]SC1(C/C=C\N)CC1: energy change -105 ± 3 kJ/mol
→ C=CCN.[SiH3]CSC1=CC1: energy change 231 ± 3 kJ/mol

C[C@H]1C[SiH2]O[C@]1(O)Cl
→ CC(C[SiH2]Cl)C(=O)O: energy change -59 ± 2 kJ/mol
→ CC1C[SiH2]OC1=O.Cl: energy change -2 ± 2 kJ/mol
→ CC(C[SiH2]O)C(=O)Cl: energy change -16 ± 2 kJ/mol
→ CCC[SiH2]OC(=O)Cl: energy change -10 ± 2 kJ/mol

C[BH2-][O+](C)CCO
→ CBOC.CCO: energy change -157 ± 2 kJ/mol
→ C.CBOCCO: energy change -176 ± 2 kJ/mol

CCC=C=NCCN
→ C=CN.CCCC#N: energy change -52 ± 2 kJ/mol
→ CCC=C1NCCN1: energy change -85 ± 2 kJ/mol
→ C=N.C=N/C=C\CC: energy change 69 ± 2 kJ/mol

CC1OC2(CC2)N1C
→ C/C=[N+](\C)C1([O-])CC1: energy change 55 ± 2 kJ/mol
→ C/C=N/C.O=C1CC1: energy change 43 ± 2 kJ/mol
→ CC=O.CN=C1CC1: energy change 42 ± 2 kJ/mol
→ C=NC(C)OC1CC1: energy change -29 ± 2 kJ/mol

[SiH3][C@H]1SO[C@@H]1S
→ OSC([SiH3])C=S: energy change -48 ± 2 kJ/mol
→ [SiH3]OC(S)C=S: energy change -158 ± 2 kJ/mol
→ SC1C[SiH2]SO1: energy change -156 ± 2 kJ/mol
→ O=CC([SiH3])SS: energy change -131 ± 2 kJ/mol
→ [SiH3]CSOC=S: energy change -48 ± 2 kJ/mol

OB(O)/C=C/CS
→ C=CC(S)B(O)O: energy change 11 ± 2 kJ/mol
→ OB(O)CC1CS1: energy change -15 ± 2 kJ/mol
→ C=CCS.O=BO: energy change 110 ± 2 kJ/mol
→ OB1OC1CCS: energy change 134 ± 2 kJ/mol